Calculated reaction energies (gas phase, electronic energies; products apart; closed-shell steps only)

product, reaction energy (kcal/mol)

From CC[C@@](C)(F)[C@@H](N)NC
CCC(C)(F)C=N.CN	17.1 ± 0.6
C=C(CC)C(N)NC.F	18.1 ± 0.6
CCC(C)(F)/C=N/C.N	10.8 ± 0.6
C=N.CCC(C)(F)[CH-][NH3+]	75.5 ± 0.6
CCC(C)F.CNC=N	10.2 ± 0.6


From CC/C(=C\C(=O)Br)NS
C/C=C(\C=C(/O)Br)NS	24.2 ± 0.6
CC/C(CC(=O)Br)=N\S	0.9 ± 0.6
CCC(/C=C(\[O-])Br)[NH+]=S	37.1 ± 2.1
O/C(Br)=C\C1(NS)CC1	36.0 ± 0.6
CCC(=C=C(O)Br)NS	40.6 ± 0.6


From C=C1CSN1SCCF
C=C(C[S-])/N=[S+]/CCF	20.4 ± 2.1


From CC(C)(C=O)CCN
CC1(C)CCNC1O	-6.4 ± 0.6
C=CN.CC(C)=CO	27.9 ± 0.6
C=C(C)CCN.C=O	31.7 ± 0.6
CC(C)=C=O.CCN	25.3 ± 0.6
CC(C)CCN.[C-]#[O+]	3.0 ± 0.6


From C=C1N[C@@H](C)[C@]1(O)OC
C=C1NC(C)C1=O.CO	9.8 ± 0.6
C=CC(O)(OC)C(C)=N	-12.3 ± 0.6


From C[C@@H]1O[C@H]1[C@@H](O)S
C[C@@H]1O[C@H]1C=S.O	12.6 ± 0.5
C[C@@H]1O[C@H]1C=O.S	12.7 ± 0.5
C[C@H]1S[C@H](O)[C@@H]1O	-16.3 ± 0.5
C=C[C@@H](O)[C@@H](O)S	-8.8 ± 0.5
C[C@@H]1O[C@H](S)[C@H]1O	-1.8 ± 0.5
CC1O/C1=C/O.S	33.5 ± 0.5
CC1CO1.O=CS	12.8 ± 0.5